Easiest reactions found, calculated (gas phase, no zero-point energy; reactants and products apart; from a machine-learned potential)

# CC/C(C)=C1/NC1O

| product | reaction energy (kJ/mol) | barrier (kJ/mol) |
|---|---|---|
| CC/C(C)=C/NC=O | -175 ± 2 | 224 ± 2 |

# C#[N+][O-].C=[N+]=[N-]

| product | reaction energy (kJ/mol) | barrier (kJ/mol) |
|---|---|---|
| [N-]=NCC=[N+]=O | -36 ± 9 | 57 ± 2 |
| C=[N+]1N=C[N-]O1 | -50 ± 2 | 82 ± 2 |
| C=N[NH+]=C=N[O-] | -43 ± 2 | 203 ± 2 |
| C#N.C=O.N#N | -416 ± 2 | 212 ± 9 |